Computed reactant, transition state and product (gas phase, no zero-point energy; from a machine-learned potential, ±2 kJ/mol)

Br[BH-]1C=[O+]CC1 → BrB1CCOC1 ([1,2] hydrogen shift)

12
reactant, positions in Å
Br 2.438 0.035 -0.514
C 0.075 0.652 -1.225
B 0.676 0.962 0.190
C -0.206 -0.054 1.072
C -0.713 -1.058 0.061
O -0.660 -0.396 -1.277
H 0.209 1.121 -2.195
H 0.924 2.075 0.522
H 0.348 -0.552 1.865
H -1.038 0.487 1.525
H -1.744 -1.383 0.163
H -0.057 -1.918 -0.052

12
transition state, 26 kJ/mol above the reactant
Br -1.457 1.685 -2.072
C 0.653 1.262 0.121
B -0.325 0.656 -0.857
C -0.761 -0.684 -0.095
C 0.386 -0.865 0.886
O 1.064 0.446 1.049
H 1.207 2.195 0.100
H 0.863 0.515 -1.360
H -0.866 -1.560 -0.731
H -1.709 -0.523 0.421
H 0.121 -1.178 1.891
H 1.162 -1.517 0.489

12
product, -66 kJ/mol relative to the reactant
Br -1.398 1.484 -2.229
C 0.857 1.141 -0.153
B -0.491 0.656 -0.783
C -0.907 -0.632 -0.009
C 0.384 -0.923 0.765
O 1.005 0.333 1.022
H 0.901 2.190 0.135
H 1.686 0.960 -0.855
H -1.266 -1.457 -0.622
H -1.712 -0.362 0.683
H 0.231 -1.404 1.728
H 1.049 -1.551 0.161

Bond lengths, start to saddle to product (Å; atoms in order): B3-H8 1.19, 1.30, 2.20; C2-H8 2.41, 1.67, 1.10


CO/C(Br)=C(Cl)\C=C\O → CO[C@@]1(Br)C(Cl)=C[C@H]1O (ring closure (ring of 4))

15
reactant, positions in Å
C -0.756 2.016 -0.659
O 0.212 1.402 0.190
C 1.157 0.680 -0.438
Br 2.280 1.644 -1.621
C 1.348 -0.621 -0.160
Cl 2.701 -1.465 -0.829
C 0.522 -1.425 0.738
C -0.811 -1.358 0.783
O -1.610 -2.077 1.607
H -1.478 2.481 0.002
H -1.244 1.266 -1.284
H -0.287 2.767 -1.293
H 1.051 -2.129 1.369
H -1.388 -0.707 0.145
H -1.063 -2.635 2.168

15
transition state, 134 kJ/mol above the reactant
C -0.695 1.952 0.284
O 0.452 1.161 0.594
C 0.880 0.352 -0.407
Br 1.448 1.306 -1.989
C 1.566 -0.849 -0.081
Cl 3.224 -1.176 -0.400
C 0.624 -1.736 0.375
C -0.599 -1.274 -0.161
O -1.763 -1.282 0.527
H -0.958 2.464 1.202
H -1.516 1.312 -0.043
H -0.458 2.676 -0.494
H 0.750 -2.559 1.068
H -0.752 -1.202 -1.226
H -1.569 -1.308 1.468

15
product, 3 kJ/mol relative to the reactant
C -0.627 2.010 0.365
O 0.408 1.064 0.642
C 0.571 0.090 -0.297
Br 0.978 0.827 -2.089
C 1.543 -0.983 0.086
Cl 3.212 -0.873 0.352
C 0.649 -1.979 0.075
C -0.501 -1.074 -0.326
O -1.558 -0.946 0.578
H -0.800 2.540 1.295
H -1.539 1.507 0.048
H -0.296 2.703 -0.406
H 0.709 -3.039 0.259
H -0.930 -1.258 -1.307
H -1.183 -0.752 1.442

Changing bonds at start, saddle and product (Å; atoms numbered as listed): C3-C8 3.09, 2.21, 1.58